Computed reactions and their energies (gas phase, electronic energies; products apart; closed-shell steps only; ±0.03 eV)

reaction, reaction energy (eV)
CC(=O)Cc1cccc(F)c1>>C/C(O)=C\c1cccc(F)c1,0.37
CC(=O)Cc1cccc(F)c1>>C=C(O)Cc1cccc(F)c1,0.49
CC(=O)Cc1cccc(F)c1>>C.O=C=Cc1cccc(F)c1,1.02
CC(=O)Cc1cccc(F)c1>>O=C1CC2=C[C@H](F)C=C[C@H]2C1,0.86